Isomers, calculated energies in kcal/mol (electronic energies, gas phase; best shapes found)

| isomer | energy |
|---|---|
| C=NC#C/C(C)=C\O | 0.0 |
| [C-]#[N+]CCC#CCO | 5.7 ± 0.6 |
| C=N[C]C1C/C1=C/O | 34.4 ± 0.6 |
| C=NC1OCC2=C1C2 | 39.7 ± 0.6 |
| C=N[C][C@@H]1C[C@]12CO2 | 47.6 ± 0.6 |
| C=N[C]C1=C(CO)C1 | 50.5 ± 0.6 |
| C=[N+]=C=C1CC1C[O-] | 86.0 ± 2.1 |